Calculated reactions (gas phase, electronic energies; reactants and products apart; closed-shell steps only; machine-learned potential)

reactant: CN[C@@:1]1(C)[CH2:2][C@@:3]12[CH2:4][O:5]2
product: CN[C:1](C)=[CH2:2].[C:3](=[CH2:4])=[O:5]
bonds: broken C1–C3, C2–C3, C4–O5
barrier: 42.9 ± 2.1 kcal/mol
reaction energy: -21.8 ± 0.6 kcal/mol

reactant: CN[C@@]1(C)C[C@@:1]12[CH2:2][O:3]2
product: CN[C@@]1(C)C[C@H:1]1[CH:2]=[O:3]
bonds: broken C1–O3, C2–H4; formed C1–H4
barrier: 59.5 ± 2.1 kcal/mol
reaction energy: -34.1 ± 0.6 kcal/mol

reactant: CN[C@@]1(C)[CH2:1][C@@:2]12C[O:3]2
product: CNC1(C)[CH:1]=[C:2]1C[OH:3]
bonds: broken C1–H4, C2–O3; formed O3–H4
barrier: 74.5 ± 0.6 kcal/mol
reaction energy: 3.5 ± 0.6 kcal/mol

* * *

reactant: CCC(/C=[CH:1]/C)=[N:2]\N
product: CCC1=C[CH:1](C)[N:2]1N
bonds: formed C1–N2
barrier: 42.3 ± 0.6 kcal/mol
reaction energy: 21.9 ± 0.6 kcal/mol

reactant: C/C=C/C(CC)=[N:1]/[NH2:2]
product: C/C=C/[C-](CC)[NH+:1]=[NH:2]
bonds: broken N2–H3; formed N1–H3
barrier: 67.6 ± 0.6 kcal/mol
reaction energy: 20.6 ± 0.6 kcal/mol

reactant: C/C=[CH:1]/C(CC)=[N:2]/N
product: CC=[C:1]=C(CC)[NH:2]N
bonds: broken C1–H3; formed N2–H3
barrier: 71.1 ± 0.6 kcal/mol
reaction energy: 25.0 ± 0.6 kcal/mol

reactant: C/C=C/C(=N/[NH2:3])[CH2:1][CH3:2]
product: C/C=C/C(N=[NH:3])=[CH2:1].[CH4:2]
bonds: broken C1–C2, N3–H4; formed C2–H4
barrier: 74.1 ± 0.6 kcal/mol
reaction energy: 28.0 ± 0.6 kcal/mol

* * *

reactant: CO[CH:2](C=[CH2:1])[O:3]C=[NH:4]
product: CO/[CH:2]=C/[CH2:1][NH:4]C=[O:3]
bonds: broken C2–O3; formed C1–N4
barrier: 33.7 ± 0.6 kcal/mol
reaction energy: -13.6 ± 0.6 kcal/mol

reactant: CO[CH:2](C=[CH2:1])[O:3][CH:4]=N
product: CO/[CH:2]=C/[CH3:1].N=[C:4]=[O:3]
bonds: broken C2–O3, C4–H5; formed C1–H5
barrier: 46.2 ± 0.6 kcal/mol
reaction energy: -8.6 ± 0.6 kcal/mol

reactant: COC(OC=[NH:3])[CH:2]=[CH2:1]
product: CO[C@H]1OC=[N:3][C@H:2]1[CH3:1]
bonds: broken N3–H4; formed C1–H4, C2–N3
barrier: 59.3 ± 0.6 kcal/mol
reaction energy: -19.0 ± 0.6 kcal/mol

reactant: C=CC(OC)[O:1][CH:2]=[NH:3]
product: C=CC(OC)[OH:1].[CH:2]#[N:3]
bonds: broken O1–C2, N3–H4; formed O1–H4
barrier: 68.3 ± 0.6 kcal/mol
reaction energy: 10.1 ± 0.6 kcal/mol

reactant: C[O:3][CH:2](C=[CH2:1])OC=N
product: C[O:3][CH2:1]/C=[CH:2]/OC=N
bonds: broken C2–O3; formed C1–O3
barrier: 68.5 ± 0.6 kcal/mol
reaction energy: 5.2 ± 0.6 kcal/mol

reactant: C=C[CH:1]([O:2]C=N)[O:3][CH3:4]
product: C=C[CH:1]=[O:3].N=C[O:2][CH3:4]
bonds: broken C1–O2, O3–C4; formed O2–C4
barrier: 78.1 ± 0.6 kcal/mol
reaction energy: 6.2 ± 0.6 kcal/mol

* * *

reactant: C(=[CH2:1])[CH:2](C1CC1)[O:3]C=[NH:4]
product: C(=[O:3])[NH:4][CH2:1]/C=[CH:2]/C1CC1
bonds: broken C2–O3; formed C1–N4
barrier: 38.9 ± 0.6 kcal/mol
reaction energy: -15.6 ± 0.6 kcal/mol

reactant: N=[CH:4][O:3][CH:2](C=[CH2:1])C1CC1
product: C(/[CH3:1])=[CH:2]/C1CC1.N=[C:4]=[O:3]
bonds: broken C2–O3, C4–H5; formed C1–H5
barrier: 50.8 ± 0.6 kcal/mol
reaction energy: -9.7 ± 0.6 kcal/mol

reactant: N=[CH:4][O:3][CH:2](C=[CH2:1])C1CC1
product: C(/[CH3:1])=[CH:2]\C1CC1.N=[C:4]=[O:3]
bonds: broken C2–O3, C4–H5; formed C1–H5
barrier: 51.0 ± 0.6 kcal/mol
reaction energy: -10.6 ± 0.6 kcal/mol

reactant: C=C[CH:1]([O:2]C=[NH:3])[CH:4]1CC1
product: C(=[O:2])[NH2:3].C=C[CH:1]=[C:4]1CC1
bonds: broken C1–O2, C4–H5; formed N3–H5
barrier: 52.6 ± 0.6 kcal/mol
reaction energy: 10.1 ± 0.6 kcal/mol

reactant: N=CO[CH:2](C=[CH2:1])[CH:3]1C[CH2:4]1
product: C1[CH:3]=[CH:4]1.N=CO/[CH:2]=C/[CH3:1]
bonds: broken C2–C3, C4–H5; formed C1–H5
barrier: 70.7 ± 0.7 kcal/mol
reaction energy: 51.0 ± 0.6 kcal/mol

* * *

reactant: C[C@@H]1C[C@:1]1(C=C=[NH:3])[Cl:2]
product: CC1C/[C:1]1=C\C#[N:3].[ClH:2]
bonds: broken C1–Cl2, N3–H4; formed Cl2–H4
barrier: 40.1 ± 0.6 kcal/mol
reaction energy: 0.3 ± 0.6 kcal/mol

reactant: C[C@@H]1[CH2:1][C@@:2]1(Cl)C=[C:3]=N
product: CC1[CH2:1][C:3](=N)C=[C:2]1Cl
bonds: broken C1–C2; formed C1–C3
barrier: 50.6 ± 0.6 kcal/mol
reaction energy: -38.2 ± 0.6 kcal/mol

reactant: C[C@@H:1]1C[C@@:2]1(Cl)C=C=[NH:3]
product: C[CH2:1]C/[C:2](Cl)=C\C#[N:3]
bonds: broken C1–C2, N3–H4; formed C1–H4
barrier: 51.5 ± 2.1 kcal/mol
reaction energy: -34.9 ± 0.6 kcal/mol

reactant: C[C@@H]1[CH2:1][C@@:2]1(Cl)C=C=[NH:3]
product: CC([CH3:1])/[C:2](Cl)=C\C#[N:3]
bonds: broken C1–C2, N3–H4; formed C1–H4
barrier: 52.5 ± 2.1 kcal/mol
reaction energy: -35.7 ± 0.6 kcal/mol

reactant: C[C@@H]1C[C@@]1(Cl)[CH:1]=C=[NH:2]
product: C[C@@H]1C[C@@]1(Cl)[CH2:1]C#[N:2]
bonds: broken N2–H3; formed C1–H3
barrier: 64.4 ± 0.6 kcal/mol
reaction energy: -25.9 ± 0.6 kcal/mol

* * *

reactant: CO[C:1](OCC(C)(C)C)=[O:2].[N+](#[CH:3])[O-:4]
product: CO[C:1]1(OCC(C)(C)C)[O:2][CH:3]=N[O:4]1
bonds: formed C1–O4, O2–C3
barrier: 25.8 ± 0.9 kcal/mol
reaction energy: -19.3 ± 0.9 kcal/mol

reactant: CC(C)(C)COC(=O)O[CH3:1].[N+](#[CH:2])[O-:3]
product: CC(C)(C)COC(=O)O[CH2:1]/[CH:2]=N\[OH:3]
bonds: broken C1–H4; formed C1–C2, H4–O3
barrier: 51.1 ± 0.9 kcal/mol
reaction energy: -33.0 ± 0.9 kcal/mol

* * *

reactant: Oc1n[n:2]o[n+]1[BH2-:1]C(O)F
product: OC1=N[NH:2]ON1[BH:1]C(O)F
bonds: broken B1–H3; formed H3–N2
barrier: 71.3 ± 0.7 kcal/mol
reaction energy: 13.1 ± 0.7 kcal/mol

* * *

reactant: C[NH:1]OC1CC[C:2](=[O:3])O1
product: C[N:1]1O[C@H]2CC[C@:2]1([OH:3])O2
bonds: broken N1–H4; formed N1–C2, O3–H4
barrier: 52.5 ± 0.7 kcal/mol
reaction energy: 13.9 ± 0.6 kcal/mol

reactant: O=C1CCC([O:3][NH:2][CH3:1])O1
product: O=C1CCC([OH:3])O1.[CH2:1]=[NH:2]
bonds: broken C1–H4, N2–O3; formed O3–H4
barrier: 59.2 ± 0.6 kcal/mol
reaction energy: -17.4 ± 0.6 kcal/mol

reactant: CN[O:1][CH:2]1OC(=O)C[CH2:3]1
product: CN[OH:1].O=C1C[CH:3]=[CH:2]O1
bonds: broken O1–C2, C3–H4; formed O1–H4
barrier: 70.6 ± 0.6 kcal/mol
reaction energy: 25.5 ± 0.6 kcal/mol

reactant: CNO[CH:1]1CC[C:2](=O)[O:3]1
product: CNO[C:1](CC[CH:2]=O)=[O:3]
bonds: broken C1–H4, C2–O3; formed C2–H4
barrier: 75.2 ± 0.7 kcal/mol
reaction energy: 5.4 ± 0.6 kcal/mol

* * *

reactant: COC(=O)OC[NH2:1].[CH2:2]=[PH:3]
product: COC(=O)OC[NH:1][PH:3][CH3:2]
bonds: broken N1–H4; formed N1–P3, H4–C2
barrier: 33.4 ± 0.6 kcal/mol
reaction energy: -30.1 ± 0.6 kcal/mol

reactant: CO[C:1](OCN)=[O:2].[CH2:3]=[PH:4]
product: CO[C:1]1(OCN)[O:2][PH:4][CH2:3]1
bonds: formed C1–C3, O2–P4
barrier: 40.4 ± 0.7 kcal/mol
reaction energy: -6.2 ± 0.6 kcal/mol

reactant: C=[PH:3].CO[C:1](OCN)=[O:2]
product: C=[P:3][O:2][CH:1](OC)OCN
bonds: broken P3–H4; formed C1–H4, O2–P3
barrier: 51.3 ± 0.7 kcal/mol
reaction energy: -1.4 ± 0.6 kcal/mol

* * *

reactant: CO[C:2](=O)[O:1]CSC.c1ccc([NH2:3])cc1
product: CO[C:2](=O)[NH:3]c1ccccc1.CSC[OH:1]
bonds: broken O1–C2, N3–H4; formed O1–H4, C2–N3
barrier: 39.7 ± 1.1 kcal/mol
reaction energy: -3.5 ± 1.1 kcal/mol

* * *

reactant: COC(=O)OC[N+:1]([O-])=[O:2].[N+](#[CH:3])[O-:4]
product: COC(=O)OC[N+:1]1([O-])[O:2][CH:3]=N[O:4]1
bonds: formed N1–O4, O2–C3
barrier: 26.4 ± 0.8 kcal/mol
reaction energy: 3.5 ± 0.9 kcal/mol

* * *

reactant: C[NH2:3].C[O:2][C:1](=O)OCC#N
product: C[NH:3][C:1](=O)OCC#N.C[OH:2]
bonds: broken C1–O2, N3–H4; formed C1–N3, O2–H4
barrier: 38.1 ± 0.7 kcal/mol
reaction energy: -5.1 ± 0.7 kcal/mol

reactant: COC(=O)OC[C:1]#[N:2].C[NH2:3]
product: COC(=O)OC[C:1](=[NH:2])[NH:3]C
bonds: broken N3–H4; formed C1–N3, N2–H4
barrier: 45.8 ± 0.7 kcal/mol
reaction energy: -19.7 ± 0.7 kcal/mol

reactant: CO[C:1](OC[C:3]#[N:4])=[O:2].C[NH2:5]
product: CO[C:1]1([NH:5]C)OC[C:3](=[NH:4])[O:2]1
bonds: broken N5–H6; formed C1–N5, O2–C3, N4–H6
barrier: 58.4 ± 0.7 kcal/mol
reaction energy: -4.9 ± 0.7 kcal/mol

reactant: N#CCOC(=O)[O:1][CH3:2].[CH3:3][NH2:4]
product: N#CCOC(=O)[OH:1].[CH2:3]=[NH:4].[CH4:2]
bonds: broken O1–C2, C3–H5, N4–H6; formed O1–H6, C2–H5
barrier: 75.2 ± 0.7 kcal/mol
reaction energy: 7.4 ± 0.7 kcal/mol